Reactions found by calculation (electronic energies, gas phase; products apart; ±0.4 kcal/mol)

reactant: NCC(N=[NH:2])=[CH2:1]
product: NCC1=N[NH:2][CH2:1]1
bonds: formed C1–N2
barrier: 40.5 kcal/mol
reaction energy: 6.5 kcal/mol

reactant: C=[C:1](N=[NH:4])[CH2:2][NH2:3]
product: C=[C:1]=N[NH2:4].[CH2:2]=[NH:3]
bonds: broken C1–C2, N3–H5; formed N4–H5
barrier: 49.7 kcal/mol
reaction energy: 32.1 kcal/mol

reactant: NC[C:2](=[CH2:1])[N:3]=[NH:4]
product: NC[C:2]12[CH2:1][N:3]1[NH:4]2
bonds: formed C1–N3, C2–N4
barrier: 56.8 kcal/mol
reaction energy: 27.7 kcal/mol

reactant: N=N[C:2](=[CH2:1])[CH2:3][NH2:4]
product: [CH2:3]=[NH:4].[NH-][N+]#[C:2][CH3:1]
bonds: broken C2–C3, N4–H5; formed C1–H5
barrier: 77.0 kcal/mol
reaction energy: 39.4 kcal/mol